Calculated reaction energies (electronic energies, gas phase; products apart; ±3 kJ/mol)

Reactant: CSOC#CN(O)C(=N)CCl
Product: C=S.N=C(CCl)N(O)C=C=O
Reaction energy: -81 kJ/mol

Reactant: CSOC#CN(O)C(=N)CCl
Product: CSO[C@@H]1[C]N(O)C(=N)[C@@H]1Cl
Reaction energy: -61 kJ/mol